Isomers, calculated energies in kcal/mol (gas phase, no zero-point energy; best shapes found; from a machine-learned potential, ±0.6 kcal/mol)

isomer,energy
O=C1CCNCN1O,0.0
C=NCCC(=O)NO,13.6
O=CCCN/C=N/O,16.1
C=NCC/C(O)=N/O,17.4
ON1CN2CCC12O,47.5
[O-]C1=CC[NH2+]CN1O,52.2